Computed reactions, easiest found (electronic energies, gas phase; products apart; closed-shell steps only)

product, barrier, reaction energy (kcal/mol)

# CC(O)CN
C=CCN.O	70.4 ± 0.3	18.5 ± 0.3  (loss of water)
C/C=C/N.O	76.2 ± 0.3	12.4 ± 0.3  (loss of water)
C[C-](O)C[NH3+]	76.3 ± 0.3	73.9 ± 0.3  ([1,3] hydrogen shift)
CC1CO1.N	81.0 ± 0.4	29.4 ± 0.3  (loss of ammonia)
CC=O.CN	83.9 ± 2.0	18.2 ± 0.3  (loss of methylamine)
CC1CN1.O	86.0 ± 0.3	26.6 ± 0.3  (loss of water)
CCC=N.O	87.2 ± 0.4	10.2 ± 0.3  (loss of water)
CC(=O)CN.[H][H]	88.3 ± 0.4	23.0 ± 0.3  (loss of hydrogen)
C.NCC=O	91.8 ± 0.4	14.1 ± 0.3  (loss of methane)
CCC(N)O	92.2 ± 0.4	-2.4 ± 0.3
C=N.CCO	112.2 ± 0.3	27.7 ± 0.4  (loss of ethanol)